Loss of hydrogen bromide, calculated reaction energy (gas phase, no zero-point energy; products apart; ±0.6 kcal/mol)

(reaction energy; kcal/mol)
ONC1(Br)C=C(P)C=CC1>>Br.O/N=C1/C=C(P)C=CC1  3.5
CC1=C(N)C(O)(Br)S1>>Br.CC1=C(N)C(=O)S1  0.6
CC1(C)S[C@H]1[C@@](N)(F)Br>>Br.CC1(C)SC1C(=N)F  12.1
COC(Br)/C(N)=C(\C)P>>Br.CO/C=C(\N)C(C)=P  15.9
COCCOC(C)Br>>Br.C=COCCOC  24.9
O/C=C1/CCCC1Br>>Br.O/C=C1\C=CCC1  20.0